Computed reactions and barriers (gas phase, electronic energies; relative to separate molecules; products in contact; ±2 kcal/mol)

reactant: CC1CP1[NH:2]N.CCSCN=[O:1]
product: CC1CP1#[N+:2]N.CCSC[N-][OH:1]
bonds: broken N2-H3; formed O1-H3
reaction energy: 17.2 kcal/mol
barrier: 36.3 kcal/mol